Easiest reactions found, calculated (electronic energies, gas phase; relative to separate molecules; closed-shell steps only; from a machine-learned potential)

**C=CC(=C)C.COC(=O)CF**

| product | barrier (eV) | reaction energy (eV) | kind |
|---|---|---|---|
| COC1(CF)CC=C(C)CO1 | 1.72 ± 0.03 | -0.42 ± 0.03 | [4+2] cycloaddition |
| C=C=C(C)CC(O)(CF)OC | 2.20 ± 0.03 | 0.57 ± 0.03 | addition |

**C=CC(=C)C.CF**

| product | barrier (eV) | reaction energy (eV) | kind |
|---|---|---|---|
| CC(C)=CCCF | 2.51 ± 0.09 | -1.04 ± 0.02 | addition |
| C/C=C(/C)CCF | 2.52 ± 0.09 | -1.02 ± 0.02 | addition |
| C=C(C)C(C)CF | 2.60 ± 0.09 | -0.99 ± 0.02 | addition |
| C=C(C)CCCF | 3.11 ± 0.02 | -1.00 ± 0.02 | addition |